Calculated barriers (gas phase, electronic energies; relative to the pair in contact; closed-shell steps only)

product, barrier (kcal/mol)

Reactions of CC(=O)/C=C/C(F)F.[Br-]
C/C([O-])=C/[C@@H](F)[C@H](F)Br	46.1 ± 0.6

Reactions of C=CC(=O)CB(O)O.[Br-]
C=CC(=C)O.[O-]B(O)Br	31.9 ± 0.7

Reactions of C=CC(=O)CC=O.[Br-]
C/C=C(/[O-])CC(=O)Br	46.9 ± 0.6  (addition)
C=CC([O-])CC(=O)Br	70.4 ± 0.7

Reactions of C=CC(=O)CCF.[Br-]
C=CC(=O)CCBr.[F-]	39.2 ± 0.6  (substitution at carbon)
CC(Br)/C([O-])=C/CF	72.9 ± 0.6  (addition)

Reactions of CC(=O)/C=C/N(C)C.[Cl-]
C/N=C\C=C(/C)[O-].CCl	38.2 ± 0.7  (substitution at carbon)
C/N=C/C=C(/C)[O-].CCl	39.6 ± 0.6  (substitution at carbon)

Reactions of C=CC(=O)CC(C)=O.[Cl-]
C=CC(=O)/C=C(/C)O.[Cl-]	27.3 ± 0.6  (hydrogen shift, carried by another molecule)
C=CC(=C)[O-].CC(=O)Cl	46.6 ± 0.6  (substitution at carbon)

Reactions of CC(=O)/C=C/C(C)(C)C.[Cl-]
CC(C)(C)Cl.[CH-]=CC(C)=O	115.5 ± 2.1  (substitution at carbon)

Reactions of C=CC(=O)C[Si](C)(C)C.[Cl-]
C.C=C/C([O-])=C/[Si](C)(C)Cl	61.3 ± 0.7

Reactions of C=CC(=O)CC(C)C.[Cl-]
C=CC.C=CC(C)=O.[Cl-]	77.2 ± 0.6  (loss of propene)
C=C(C)C.C=CC=O.[Cl-]	103.7 ± 0.7

Reactions of CC(=O)/C=C/CC#N.[Cl-]
CC(=O)/C=C/CCl.[C-]#N	50.8 ± 0.6  (substitution at carbon)
C=C/C=C(/C)[O-].N#CCl	66.3 ± 0.6  (substitution at carbon)

Reactions of C=CC(=O)CCCl.[Cl-]
C=CC(=O)C=C.Cl.[Cl-]	24.1 ± 0.6  (loss of hydrogen chloride)
C=C=C(O)CCCl.[Cl-]	47.7 ± 0.6  (hydrogen shift, carried by another molecule)
C=C.C=CC(=O)Cl.[Cl-]	49.9 ± 0.6  (loss of ethylene)

Reactions of COC(=O)/C=C/C(C)=O.[Cl-]
C=[O+][C-](O)/C=C/C(C)=O.[Cl-]	49.4 ± 2.1  (hydrogen shift, carried by another molecule)
CC(=O)/C=C/C(=O)[O-].CCl	56.7 ± 0.7  (substitution at carbon)
CC(=O)/C=C/Cl.CO[C-]=O	62.1 ± 0.7  (substitution at carbon)
CCl.CO/C([O-])=C/C=C=O	69.9 ± 2.1  (substitution at carbon)